Isomers, calculated energies in kcal/mol (gas phase, electronic energies; best shapes found)

CC(=O)N=C=C=C(CN)CN  0.0
C=C(O)N=C=C=C(CN)CN  10.7 ± 0.8
NCC(CN)=C1[C]N=C(O)C1  22.2 ± 2.1

---

O=C(S)[C@@H]1CCCC[C@@H]1Br  0.0
C[C@@H]1C[C@H](Br)[C@H](C(=O)S)C1  5.2 ± 0.7
C[C@@H]1C/C(=C(\O)S)[C@H](Br)C1  18.5 ± 0.7
C=C(C(=O)S)C(Br)CCC  20.4 ± 0.7
C=C(C(O)=S)C(Br)CCC  23.1 ± 0.7

---

C=CCC/N=C(/C)N  0.0
CC(=N)N1CCC1C  2.9 ± 0.6
C=C(N)N1CCC1C  12.2 ± 0.6

---

CC(Cl)C[SiH3]  0.0
[SiH3]CCCCl  2.3 ± 0.3
CC([SiH3])CCl  3.0 ± 0.3

---

Oc1cn[nH]c1  0.0
O=C1C=NNC1  9.6 ± 0.4
O=C1CN=NC1  17.3 ± 0.4
OC1=CN=NC1  22.0 ± 0.4
OC1C=NN=C1  26.4 ± 0.4
C/N=N\C=C=O  42.6 ± 0.4

---

N[C@@H]1S[C@@]1(Cl)CSC#CO  0.0
NC(S)/C(Cl)=C/SC#CO  3.8 ± 0.7
NC(S)/C(Cl)=C/[S+]=C=C[O-]  14.5 ± 0.7
[NH3+]C([S-])/C(Cl)=C/SC#CO  21.4 ± 0.7

---

CO/C=C/C(=O)Br  0.0
CO/C=C\C(=O)Br  4.5 ± 0.5
COC=C=C(O)Br  38.7 ± 0.5

---

C=C/C(O)=N/[SiH3]  0.0
CC1C(=O)N1[SiH3]  15.0 ± 0.4
CC1N=C1O[SiH3]  19.0 ± 0.4

---

CCC1(C)CC=NC1  0.0
C/C=C1\CCN(C)C1  13.7 ± 0.6
C=C(CC)C/C=N\C  22.7 ± 0.6
C=N[C@@H]1C[C@@]1(C)CC  26.2 ± 0.6

---

C#C/C(C)=C\C(=C)F  0.0
C#CC(C)=C=C(C)F  16.0 ± 0.6
CC#CC(C)=C=CF  16.4 ± 0.6
C=C(F)C1=C(C)C1=C  17.3 ± 0.6
CC=C=C(C)C#CF  32.0 ± 0.6